COC(=O)CB(O)O with 6 partners: lowest calculated barriers found (electronic energies, gas phase; reactants and products apart; closed-shell steps only; ±0.7 kcal/mol)

| partner | products | barrier (kcal/mol) | reaction energy (kcal/mol) |
|---|---|---|---|
| cyclopentadiene | COC(=O)C(B(O)O)C1CC=CC1 | 69 | -20 |
| phosphine | COC(=O)CB(O)P.O | 58 | 26 |
| methylamine | CNC(O)(CB(O)O)OC | 44 | 2 |
| ethanol | CCOC(=O)CB(O)O.CO | 41 | 0 |
| methanol | COB(O)O.COC(C)=O | 35 | -27 |
| hydrogen bromide | COC(O)(Br)CB(O)O | 20 | 4 |